Computed reactions, easiest found (gas phase, electronic energies; products apart; closed-shell steps only)

{
  "reactant": "OC(C[SiH3])OC(F)(F)F",
  "reactions_kj_mol": [
    {
      "product": "O=CC[SiH3].OC(F)(F)F",
      "reaction_energy": 42,
      "barrier": 140,
      "error": 3
    },
    {
      "product": "C=COC(F)(F)F.O[SiH3]",
      "reaction_energy": 4,
      "barrier": 183,
      "error": 3
    },
    {
      "product": "FC(F)(F)O/C=C/[SiH3].O",
      "reaction_energy": 79,
      "barrier": 298,
      "error": 3,
      "type": "loss of water"
    }
  ]
}


{
  "reactant": "CC(O)[SiH3]",
  "reactions_kj_mol": [
    {
      "product": "CC1O[SiH2]1.[H][H]",
      "reaction_energy": 87,
      "barrier": 262,
      "error": 1,
      "type": "loss of hydrogen"
    },
    {
      "product": "C=C[SiH3].O",
      "reaction_energy": 38,
      "barrier": 277,
      "error": 1,
      "type": "loss of water"
    },
    {
      "product": "CC(=O)[SiH3].[H][H]",
      "reaction_energy": 100,
      "barrier": 380,
      "error": 1,
      "type": "loss of hydrogen"
    }
  ]
}